Calculated reactions, lowest barriers found (gas phase, electronic energies; relative to separate molecules; from a machine-learned potential, ±0.7 kcal/mol)

# C/C=N/NC=O.C=C=CC

| product | barrier (kcal/mol) | reaction energy (kcal/mol) | kind |
|---|---|---|---|
| C#C[C@@H](C)[C@@H](C)NNC=O | 37.0 | -13.0 | addition |
| C=CN(NC=O)/C(C)=C/C | 40.2 | -22.5 | addition |
| CC#CCN(CC)NC=O | 43.2 | -8.4 | addition |
| C=CC(=C)C(O)N/N=C/C | 44.7 | -12.8 | addition |